Computed activation energies (gas phase, electronic energies; relative to separate molecules; closed-shell steps only; from a machine-learned potential, ±4 kJ/mol)

reaction, barrier (kJ/mol)
C=CSC(N)N.OCCC(=S)Br>>NC(N)SC(CBr)C(=S)CCO  156
C=CSC(N)N.OCCC(=S)Br>>NC(N)SCCOCCC(=S)Br  229
C=C(SSNN)C(=N)S>>N=C(S)C1CNNSS1  245